Easiest reactions found, calculated (electronic energies, gas phase; products apart, ions in contact; closed-shell steps only)

Reactions of N=C(O)C1(Cl)CO1
→ NC(=O)C1(Cl)CO1: Ea = 36.5 ± 0.5 kcal/mol, ΔE = -12.4 ± 0.5 kcal/mol
→ O=C1NC1(Cl)CO: Ea = 39.4 ± 0.5 kcal/mol, ΔE = 8.8 ± 0.5 kcal/mol
→ N=C(O)C(=O)CCl: Ea = 52.9 ± 0.5 kcal/mol, ΔE = -22.9 ± 0.5 kcal/mol
→ N=C(O)C(Cl)C=O: Ea = 54.7 ± 2.1 kcal/mol, ΔE = -19.4 ± 0.5 kcal/mol
→ C=[O+][C-](Cl)C(=N)O: Ea = 57.4 ± 2.1 kcal/mol, ΔE = 37.5 ± 0.5 kcal/mol
→ OCC1(Cl)N=C1O: Ea = 62.5 ± 0.6 kcal/mol, ΔE = 14.1 ± 0.5 kcal/mol
→ N#CC1(Cl)CO1.O: Ea = 69.0 ± 0.5 kcal/mol, ΔE = 15.7 ± 0.5 kcal/mol

Reactions of CC(=O)NPO
→ CC(=N)OPO: Ea = 34.9 ± 0.4 kcal/mol, ΔE = 7.7 ± 0.4 kcal/mol
→ C/C(O)=N\PO: Ea = 46.6 ± 0.5 kcal/mol, ΔE = 15.9 ± 0.4 kcal/mol
→ C=C(O)NPO: Ea = 73.1 ± 0.5 kcal/mol, ΔE = 27.2 ± 0.4 kcal/mol
→ C.O=C=NPO: Ea = 89.4 ± 0.4 kcal/mol, ΔE = 15.2 ± 0.4 kcal/mol

Reactions of CC(C)CNC(=O)CB(O)O
→ C=C(NCC(C)C)OB(O)O: Ea = 29.3 ± 0.8 kcal/mol, ΔE = 8.7 ± 0.8 kcal/mol
→ CC(C)C/N=C(/O)CB(O)O: Ea = 48.9 ± 0.8 kcal/mol, ΔE = 16.3 ± 0.8 kcal/mol
→ CC(C)C[NH2+][B-]1(O)CC(=O)O1: Ea = 56.4 ± 0.8 kcal/mol, ΔE = 21.7 ± 0.8 kcal/mol
→ CC(C)CN/C(O)=C\B(O)O: Ea = 63.8 ± 0.8 kcal/mol, ΔE = 17.4 ± 0.8 kcal/mol
→ CC(C)C[NH2+]C(=O)C=[B-](O)O: Ea = 71.2 ± 0.8 kcal/mol, ΔE = 29.8 ± 0.8 kcal/mol
→ C[C@@H]1CN[C@](O)(CB(O)O)C1: Ea = 86.2 ± 0.8 kcal/mol, ΔE = 9.4 ± 0.8 kcal/mol

Reactions of C[Si](C)(C)CNC(=O)CS
→ C[Si](C)(C)COC(=N)CS: Ea = 73.3 ± 0.7 kcal/mol, ΔE = 18.6 ± 0.7 kcal/mol
→ CS.C[Si](C)(C)CN=C=O: Ea = 85.6 ± 0.7 kcal/mol, ΔE = 19.6 ± 0.7 kcal/mol
→ C[Si]1(C)CNC(CS)OC1: Ea = 110.5 ± 2.1 kcal/mol, ΔE = 30.9 ± 0.7 kcal/mol

Reactions of C=C1OC(=O)CCC12C=N2
→ C=C1OC(=O)CCC1C#N: Ea = 39.0 ± 2.1 kcal/mol, ΔE = -37.8 ± 0.7 kcal/mol
→ C=C1OC(=O)CCC1=C=N: Ea = 45.9 ± 0.7 kcal/mol, ΔE = -15.9 ± 0.7 kcal/mol
→ [C-]#[N+]C1=C(C)OC(=O)CC1: Ea = 47.6 ± 0.7 kcal/mol, ΔE = -23.8 ± 0.7 kcal/mol
→ CC(=O)C1(CC=C=O)C=N1: Ea = 69.7 ± 0.7 kcal/mol, ΔE = 15.1 ± 0.7 kcal/mol
→ C=C1OC(O)=CCC12C=N2: Ea = 72.6 ± 0.7 kcal/mol, ΔE = 20.1 ± 0.7 kcal/mol
→ C#CC1(CCC(=O)O)C=N1: Ea = 80.8 ± 0.7 kcal/mol, ΔE = 20.9 ± 0.7 kcal/mol

Reactions of N#CCC1NC(=O)NC1=O
→ N#CCC1NC(O)=NC1=O: Ea = 54.7 ± 0.7 kcal/mol, ΔE = 17.0 ± 0.7 kcal/mol
→ N#CCC1N=C(O)NC1=O: Ea = 57.0 ± 0.7 kcal/mol, ΔE = 14.8 ± 0.7 kcal/mol
→ N#CCC1NC(=O)N=C1O: Ea = 58.2 ± 0.7 kcal/mol, ΔE = 16.6 ± 0.7 kcal/mol
→ C=C=N.O=C1C=NC(=O)N1: Ea = 64.6 ± 0.7 kcal/mol, ΔE = 59.4 ± 0.7 kcal/mol
→ [NH+]#CCC1NC(=O)N=C1[O-]: Ea = 72.8 ± 0.7 kcal/mol, ΔE = 69.9 ± 0.7 kcal/mol
→ N=C1CC2C(=O)NC(=O)N12: Ea = 76.0 ± 0.7 kcal/mol, ΔE = 23.6 ± 0.7 kcal/mol
→ N#CCc1[nH]c(=O)[nH]c1O: Ea = 81.1 ± 0.7 kcal/mol, ΔE = 24.1 ± 0.7 kcal/mol
→ N#CCC(N=C=O)C(N)=O: Ea = 82.3 ± 0.7 kcal/mol, ΔE = 15.9 ± 0.7 kcal/mol
→ N#CCC(N)C(=O)N=C=O: Ea = 88.5 ± 0.7 kcal/mol, ΔE = 25.4 ± 0.7 kcal/mol
→ N#C/C=C/C(=O)NC(=N)O: Ea = 89.9 ± 0.7 kcal/mol, ΔE = 31.6 ± 0.7 kcal/mol
→ N=C=CC1NC(=O)NC1=O: Ea = 93.9 ± 0.7 kcal/mol, ΔE = 26.4 ± 0.7 kcal/mol
→ N#CCCNC(=O)N=C=O: Ea = 112.9 ± 0.7 kcal/mol, ΔE = 13.5 ± 0.7 kcal/mol

Reactions of CC(NCBr)C(N)=C=O
→ C=[NH+]C(C)C(N)=C=O.[Br-]: Ea = 17.7 ± 0.6 kcal/mol, ΔE = 10.6 ± 0.7 kcal/mol
→ C/C=C(/N)C(=O)NCBr: Ea = 41.4 ± 0.6 kcal/mol, ΔE = -27.3 ± 0.6 kcal/mol
→ C/C=N\CBr.NC#CO: Ea = 55.3 ± 0.7 kcal/mol, ΔE = 55.5 ± 0.6 kcal/mol
→ N[C@@]1(C=O)C[C@@H]1NCBr: Ea = 57.6 ± 0.7 kcal/mol, ΔE = -0.1 ± 0.6 kcal/mol
→ C=CNCBr.NC#CO: Ea = 63.9 ± 0.7 kcal/mol, ΔE = 53.2 ± 0.6 kcal/mol
→ C/C=N\CBr.NC=C=O: Ea = 70.1 ± 0.6 kcal/mol, ΔE = 27.3 ± 0.6 kcal/mol

Reactions of C=C1N[C@@H]1[C@H](C)[C@@H](C)S
→ C=[C-]/[NH+]=C/[C@H](C)[C@@H](C)S: Ea = 49.8 ± 0.6 kcal/mol, ΔE = 30.7 ± 0.6 kcal/mol
→ C=C=NC[C@H](C)[C@@H](C)S: Ea = 56.1 ± 0.6 kcal/mol, ΔE = -12.2 ± 0.6 kcal/mol

Reactions of O=CCNC(=O)C[SiH3]
→ O=C(C[SiH3])N/C=C\O: Ea = 35.6 ± 0.6 kcal/mol, ΔE = 3.3 ± 0.6 kcal/mol
→ OC1CN=C(C[SiH3])O1: Ea = 48.0 ± 0.6 kcal/mol, ΔE = 5.1 ± 0.6 kcal/mol
→ OC1CN/C(=C/[SiH3])O1: Ea = 55.4 ± 0.6 kcal/mol, ΔE = 15.7 ± 0.6 kcal/mol
→ O=C(C[SiH3])N/C=C/O: Ea = 70.2 ± 0.6 kcal/mol, ΔE = 9.9 ± 0.6 kcal/mol
→ NCC=O.O=C=C[SiH3]: Ea = 74.7 ± 0.6 kcal/mol, ΔE = 34.4 ± 0.6 kcal/mol
→ C=NC(=O)C[SiH3].[C-]#[O+].[H][H]: Ea = 81.8 ± 0.6 kcal/mol, ΔE = 45.4 ± 0.6 kcal/mol
→ C[SiH3].O=C=NCC=O: Ea = 87.4 ± 0.6 kcal/mol, ΔE = 18.2 ± 0.6 kcal/mol

Reactions of CO/C=C1/COC1C
→ C=C/C(=C\OC)CO: Ea = 62.6 ± 0.3 kcal/mol, ΔE = -13.7 ± 0.3 kcal/mol
→ C=C=COC.CC=O: Ea = 75.1 ± 0.4 kcal/mol, ΔE = 15.0 ± 0.3 kcal/mol
→ C[C@@H]1OC[C@@]1(C)C=O: Ea = 76.0 ± 0.3 kcal/mol, ΔE = -24.2 ± 0.3 kcal/mol

Reactions of CC=C=C=C(C)C(C)N
→ CC#C/C=C\C.CC=N: Ea = 46.3 ± 0.6 kcal/mol, ΔE = 9.5 ± 0.6 kcal/mol
→ C=CN.CC#C/C=C\C: Ea = 54.3 ± 0.6 kcal/mol, ΔE = 12.5 ± 0.6 kcal/mol
→ C=CC#C[C@@H](C)[C@H](C)N: Ea = 64.7 ± 0.6 kcal/mol, ΔE = -6.2 ± 0.6 kcal/mol

Reactions of CP(C)CNC(=O)CC#N
→ C=C=N.CP(C)CN=C=O: Ea = 65.8 ± 0.7 kcal/mol, ΔE = 45.0 ± 0.7 kcal/mol
→ CP(C)C[NH2+]/C([O-])=C\C#N: Ea = 72.5 ± 0.7 kcal/mol, ΔE = 29.6 ± 0.7 kcal/mol
→ CC#N.CP(C)CN=C=O: Ea = 82.7 ± 0.7 kcal/mol, ΔE = 17.1 ± 0.7 kcal/mol
→ C.C/P=C/NC(=O)CC#N: Ea = 95.0 ± 0.7 kcal/mol, ΔE = 22.6 ± 0.7 kcal/mol